Computed reactions and their energies (electronic energies, gas phase; products apart; closed-shell steps only; machine-learned potential, ±0.04 eV)

reaction, reaction energy (eV)
COCC/N=C(/CC(F)F)OC >> COCC/N=C(/C=C/F)OC.F  0.96
COCC/N=C(/CC(F)F)OC >> C.COC/C=N/C(=O)CC(F)F  -0.09
COCC/N=C(/CC(F)F)OC >> C=COC.COC(=N)CC(F)F  0.36
COCC/N=C(/CC(F)F)OC >> C=O.CC/N=C(/CC(F)F)OC  0.36
COCC/N=C(/CC(F)F)OC >> COCC/N=C(\OC)C(C)(F)F  -0.04
CO/C(C)=N/CC(C)=O >> CO[C@]1(C)N=C[C@H](C)O1  0.05
C/N=C(/COc1ccccc1)OC >> CN=C=COc1ccccc1.CO  1.62